Loss of hydrogen chloride: 8 computed examples (electronic energies, gas phase; products apart; closed-shell steps only; ±0.03 eV)

barrier, reaction energy in eV
- C=C1P(CS)C1(N)CCl → C=C1C(=N)CP1CS.Cl: 1.04, -0.05
- CCC(C)(CC)C(C)C(=O)Cl → CCC(C)(CC)C(C)=C=O.Cl: 1.77, 1.15
- CCCC(O)(Cl)C=N → CC/C=C(\O)C=N.Cl: 2.02, 0.78
- CCC(C)(Cl)CCP → CC/C(C)=C/CP.Cl: 2.16, 0.86
- C=CO[C@H](CC)[C@H](C)Cl → C=CO/C(=C\C)CC.Cl: 2.50, 0.73
- C[C@H]1C(=S)[C@H](Cl)C[C@@H]1Cl → C[C@@H]1C=C[C@@H](Cl)C1=S.Cl: 2.65, 0.78
- S=C1COC1C(Cl)Cl → Cl.S=C1CO/C1=C/Cl: 2.76, 0.53
- CN/C=C(\Cl)C=S → CNC=C=C=S.Cl: 3.60, 1.15